Computed reactions and their energies (gas phase, no zero-point energy; reactants and products apart; from a machine-learned potential, ±3 kJ/mol)

Start: COC=O.c1c[nH]cn1

| product | reaction energy (kJ/mol) |
|---|---|
| CO[C@@H](O)[C@H]1C=NC=N1 | 64 |
| CO.[C-]#[O+].c1c[nH]cn1 | 57 |
| COC(O)n1ccnc1 | 4 |
| COC(=O)C1C=NCN1 | 2 |
| CO.O=Cn1ccnc1 | 36 |
| O=COCC1N=CCN1 | 13 |